[1,2] hydrogen shift: 10 computed examples (gas phase, no zero-point energy; closed-shell steps only; machine-learned potential)

(barrier, reaction energy; eV)
[CH2+]c1ccc(C=O)cc1 | C=C1C=CC(C#[O+])C=C1 | 1.73 ± 0.02 | 0.37 ± 0.02
[CH2+]c1ccc(C(F)F)cc1 | C=C1C=CC([C+](F)F)C=C1 | 1.86 ± 0.03 | 1.62 ± 0.03
C=CCc1ccc([CH2+])cc1 | C=c1ccc(=CC[CH2+])cc1 | 2.03 ± 0.09 | 1.95 ± 0.09
BrCC1=CCO1 | BrCC1=[O+][CH-]C1 | 2.79 ± 0.02 | 1.74 ± 0.02
C#CC1=NNCCO1 | C#CC1=[NH+][N-]CCO1 | 2.83 ± 0.03 | 0.95 ± 0.03
C=C[C@@]1(O)C=NO[C@H]1C | C=C[C@@]1(O)[C]NO[C@H]1C | 3.28 ± 0.03 | 1.48 ± 0.03
C=C1[C@@H](C)C=N[C@]1(C)O | C=C1[C@@H](C)[C]N[C@]1(C)O | 3.50 ± 0.03 | 1.38 ± 0.03
C=NC[C@@H]1C=CC[C@H]1C | [CH]NC[C@@H]1C=CC[C@H]1C | 3.59 ± 0.03 | 1.54 ± 0.03
C=C/N=C/C1(Cl)C=NCC=N1 | C=C/N=C/C1(Cl)C=NC[C]N1 | 3.59 ± 0.03 | 1.52 ± 0.03
CCN(N)CCBr | C[CH-][NH+](N)CCBr | 3.65 ± 0.02 | 2.46 ± 0.02